Loss of acetaldehyde, calculated (gas phase, no zero-point energy; products apart; closed-shell steps only; from a machine-learned potential)

reaction energy, barrier in kcal/mol
C[C@@H](O)N1CC[C@H](N)CC1=O>>CC=O.NC1CCN=C(O)C1  25.6 ± 0.8  26.1 ± 0.8
CC(=C=N)COC(C)O>>C=C(C)C(=N)O.CC=O  -12.0 ± 0.6  43.3 ± 0.7
CC(=C=N)COC(C)O>>CC(=C=N)CO.CC=O  13.6 ± 0.6  46.2 ± 0.6
CS[C@@H](C)CO[C@@H](C)O>>CC=O.CSC(C)CO  12.2 ± 0.6  46.5 ± 0.6
COPS[C@@H](C)O[C@@H](C)O>>CC=O.COPSC(C)O  17.0 ± 0.7  48.6 ± 0.7
C=C(COCC)CC(C)P>>C=C(C)CC(C)P.CC=O  2.7 ± 0.7  51.2 ± 0.7
C=N[C@@H](N)CS[C@H](C)O>>C=NC(N)CS.CC=O  14.1 ± 0.6  51.5 ± 0.6
C#C[Si@@H](N)[C@@H](C)O>>C=C=[SiH]N.CC=O  42.0 ± 0.5  52.0 ± 0.5
CCOC(=O)C#CCO>>CC=O.O=C=C=CCO  24.2 ± 0.4  54.4 ± 0.4
C[C@@H](O)N1CC[C@H](N)CC1=O>>CC=O.NC1CCNC(=O)C1  15.5 ± 0.8  56.4 ± 0.8